Loss of ethanol, calculated (gas phase, no zero-point energy; products apart; closed-shell steps only; ±0.6 kcal/mol)

(reaction energy; kcal/mol)
CCOC(C)(N)CS>>C/C(N)=C\S.CCO  16
CCO[C@]1(C)C(=O)NC[C@H]1C>>C=C1C(=O)NCC1C.CCO  17
C[C@H]1C[C@H](CCO)C=N1>>CC1=NC=CC1.CCO  17
CCOC(C)(N)CS>>C=C(N)CS.CCO  17
CCOC(=O)NC>>CCO.CN=C=O  26
CCOC(C)(N)CS>>CC(=N)CS.CCO  14
CCON(C)C1(C)CC1>>C=NC1(C)CC1.CCO  -14